Computed reactions, easiest found (gas phase, electronic energies; machine-learned potential)

reactant: C[C@H]1S[C@@H]2NN1[C@@H]2S
product: C[C@H]1[S+]=C[C@@H](S)N1[NH-]
barrier: 35.7 ± 2.1 kcal/mol
reaction energy: 26.8 ± 2.1 kcal/mol

reactant: C[C@H]1S[C@@H]2NN1[C@@H]2S
product: C[C@@H](S)N1N=C[C@H]1S
barrier: 46.4 ± 0.6 kcal/mol
reaction energy: 0.6 ± 0.6 kcal/mol

reactant: C[C@H]1S[C@@H]2NN1[C@@H]2S
product: [CH]NN(C=S)C(C)S
barrier: 52.0 ± 0.7 kcal/mol
reaction energy: 26.7 ± 0.6 kcal/mol

reactant: C[C@H]1S[C@@H]2NN1[C@@H]2S
product: C[C@@H]1NN[C@H](C=S)S1
barrier: 58.9 ± 0.6 kcal/mol
reaction energy: -14.1 ± 0.6 kcal/mol